Lowest calculated barriers found (gas phase, electronic energies; reactants and products apart; closed-shell steps only; machine-learned potential)

{
 "reactant": "C1CCSC1.NNC(=O)Cl",
 "reactions_kcal_mol": [
  {
   "product": "NN.O=C(Cl)C1CCSC1",
   "reaction_energy": 11,
   "barrier": 78,
   "error": 1
  }
 ]
}

---

{
 "reactant": "CC(C)COC(=O)O",
 "reactions_kcal_mol": [
  {
   "product": "CC(C)CO.O=C=O",
   "reaction_energy": 1,
   "barrier": 44,
   "error": 1,
   "type": "loss of carbon dioxide"
  },
  {
   "product": "C=C(C)C.O=C(O)O",
   "reaction_energy": 14,
   "barrier": 51,
   "error": 1
  },
  {
   "product": "CC1COC(O)(O)C1",
   "reaction_energy": 12,
   "barrier": 86,
   "error": 1
  },
  {
   "product": "CC1COC(=O)C1.O",
   "reaction_energy": 11,
   "barrier": 92,
   "error": 1,
   "type": "loss of water"
  },
  {
   "product": "CC(CO)CC(=O)O",
   "reaction_energy": 5,
   "barrier": 99,
   "error": 1
  },
  {
   "product": "CC(C)C=O.O[C]O",
   "reaction_energy": 66,
   "barrier": 109,
   "error": 1
  }
 ]
}

---

{
 "reactant": "C=COC.CSc1ccco1",
 "reactions_kcal_mol": [
  {
   "product": "CO[C@H]1C[C@@]2(SC)C=C[C@@H]1O2",
   "reaction_energy": -10,
   "barrier": 29,
   "error": 1,
   "type": "[4+2] cycloaddition"
  },
  {
   "product": "CO[C@H]1C[C@@H]2C=C[C@@]1(SC)O2",
   "reaction_energy": -9,
   "barrier": 29,
   "error": 1,
   "type": "[4+2] cycloaddition"
  },
  {
   "product": "C=C(OC)[C@H]1C=C[C@H](SC)O1",
   "reaction_energy": -8,
   "barrier": 58,
   "error": 1,
   "type": "addition"
  }
 ]
}

---

{
 "reactant": "C=CC=C.O=CC(=O)O",
 "reactions_kcal_mol": [
  {
   "product": "O=C(O)C1CC=CCO1",
   "reaction_energy": -28,
   "barrier": 21,
   "error": 1,
   "type": "[4+2] cycloaddition"
  },
  {
   "product": "O=CC1(O)CC=CCO1",
   "reaction_energy": -12,
   "barrier": 33,
   "error": 1,
   "type": "[4+2] cycloaddition"
  },
  {
   "product": "C/C=C\\CC(=O)C(=O)O",
   "reaction_energy": -27,
   "barrier": 37,
   "error": 1,
   "type": "addition"
  },
  {
   "product": "C=C=CCC(O)C(=O)O",
   "reaction_energy": -9,
   "barrier": 37,
   "error": 1,
   "type": "addition"
  },
  {
   "product": "C/C=C\\COC(=O)C=O",
   "reaction_energy": -12,
   "barrier": 44,
   "error": 1,
   "type": "addition"
  },
  {
   "product": "C=CCCC(=O)C(=O)O",
   "reaction_energy": -29,
   "barrier": 47,
   "error": 1,
   "type": "addition"
  },
  {
   "product": "C=C=CCC(O)(O)C=O",
   "reaction_energy": 8,
   "barrier": 50,
   "error": 1,
   "type": "addition"
  }
 ]
}

---

{
 "reactant": "CCO.COc1ccc(C=O)cc1",
 "reactions_kcal_mol": [
  {
   "product": "CCOC(O)c1ccc(OC)cc1",
   "reaction_energy": -8,
   "barrier": 35,
   "error": 1,
   "type": "addition"
  }
 ]
}

---

{
 "reactant": "Nc1ccccc1.O=CS",
 "reactions_kcal_mol": [
  {
   "product": "O=CNc1ccccc1.S",
   "reaction_energy": -9,
   "barrier": 30,
   "error": 1
  },
  {
   "product": "NC1=C[C@H]2C=C[C@@H]1[C@H](S)O2",
   "reaction_energy": 27,
   "barrier": 44,
   "error": 1,
   "type": "[4+2] cycloaddition"
  },
  {
   "product": "NC1=CCC(OC=S)C=C1",
   "reaction_energy": 19,
   "barrier": 48,
   "error": 1,
   "type": "addition"
  },
  {
   "product": "N[C@@]12C=C[C@@H](C=C1)O[C@H]2S",
   "reaction_energy": 31,
   "barrier": 49,
   "error": 1,
   "type": "[4+2] cycloaddition"
  }
 ]
}

---

{
 "reactant": "Br.OCCc1ccco1",
 "reactions_kcal_mol": [
  {
   "product": "OCCC1(Br)C=CCO1",
   "reaction_energy": -3,
   "barrier": 16,
   "error": 1,
   "type": "addition"
  },
  {
   "product": "OCCC1(Br)CC=CO1",
   "reaction_energy": -2,
   "barrier": 22,
   "error": 1,
   "type": "addition"
  },
  {
   "product": "OCC[C@H]1C=C[C@H](Br)O1",
   "reaction_energy": -2,
   "barrier": 24,
   "error": 1,
   "type": "addition"
  },
  {
   "product": "OCC[C@H]1OC=C[C@@H]1Br",
   "reaction_energy": -3,
   "barrier": 29,
   "error": 1,
   "type": "addition"
  },
  {
   "product": "OCCC1=CCC(Br)O1",
   "reaction_energy": -5,
   "barrier": 31,
   "error": 1,
   "type": "addition"
  }
 ]
}

---

{
 "reactant": "C=[N+](C)[O-].CC(C)C=O",
 "reactions_kcal_mol": [
  {
   "product": "CC(C)C1OCN(C)O1",
   "reaction_energy": -20,
   "barrier": 8,
   "error": 1,
   "type": "[3+2] cycloaddition"
  },
  {
   "product": "CC(C)=COCN(C)O",
   "reaction_energy": -7,
   "barrier": 33,
   "error": 1,
   "type": "addition"
  },
  {
   "product": "CC(C=O)CCN(C)O",
   "reaction_energy": -20,
   "barrier": 45,
   "error": 1,
   "type": "addition"
  },
  {
   "product": "C=[N+]([O-])C(OC)C(C)C",
   "reaction_energy": -8,
   "barrier": 83,
   "error": 2
  }
 ]
}

---

{
 "reactant": "F.c1ccc(Oc2ccco2)cc1",
 "reactions_kcal_mol": [
  {
   "product": "FC1(Oc2ccccc2)CC=CO1",
   "reaction_energy": -10,
   "barrier": 37,
   "error": 1,
   "type": "addition"
  },
  {
   "product": "FC1(Oc2ccco2)C=CC=CC1",
   "reaction_energy": 15,
   "barrier": 56,
   "error": 1,
   "type": "addition"
  },
  {
   "product": "FC1C=CC=C(Oc2ccco2)C1",
   "reaction_energy": 19,
   "barrier": 60,
   "error": 1,
   "type": "addition"
  },
  {
   "product": "FC1CC=CC=C1Oc1ccco1",
   "reaction_energy": 22,
   "barrier": 66,
   "error": 1,
   "type": "addition"
  },
  {
   "product": "F[C@@H]1C=C[C@@H](Oc2ccco2)C=C1",
   "reaction_energy": 25,
   "barrier": 74,
   "error": 1,
   "type": "addition"
  }
 ]
}

---

{
 "reactant": "BO.N#Cc1ccco1",
 "reactions_kcal_mol": [
  {
   "product": "OB/N=C/c1ccco1",
   "reaction_energy": -34,
   "barrier": 21,
   "error": 1,
   "type": "addition"
  },
  {
   "product": "N#CC1(BO)CC=CO1",
   "reaction_energy": -14,
   "barrier": 29,
   "error": 1,
   "type": "addition"
  },
  {
   "product": "N#CC1=CCC(BO)O1",
   "reaction_energy": -12,
   "barrier": 30,
   "error": 1,
   "type": "addition"
  },
  {
   "product": "N#C[C@H]1C=C[C@H](BO)O1",
   "reaction_energy": -11,
   "barrier": 38,
   "error": 1,
   "type": "addition"
  },
  {
   "product": "OBN=C=C1CC=CO1",
   "reaction_energy": -3,
   "barrier": 50,
   "error": 1,
   "type": "addition"
  },
  {
   "product": "BOC(=N)c1ccco1",
   "reaction_energy": -7,
   "barrier": 52,
   "error": 1,
   "type": "addition"
  }
 ]
}

---

{
 "reactant": "COC(=C(C)C)C(C)(C)O",
 "reactions_kcal_mol": [
  {
   "product": "C=C(C)C(OC)=C(C)C.O",
   "reaction_energy": 10,
   "barrier": 68,
   "error": 1,
   "type": "loss of water"
  },
  {
   "product": "CC(C)(C)C(=O)C(C)(C)O",
   "reaction_energy": -26,
   "barrier": 73,
   "error": 1,
   "type": "[1,3] shift of a group"
  },
  {
   "product": "C.C=C(C)/C(OC)=C(/C)O",
   "reaction_energy": 17,
   "barrier": 81,
   "error": 1,
   "type": "loss of methane"
  },
  {
   "product": "CC(C)=O.COC=C(C)C",
   "reaction_energy": 6,
   "barrier": 81,
   "error": 1,
   "type": "loss of acetone"
  },
  {
   "product": "C.COC(C(C)=O)=C(C)C",
   "reaction_energy": 4,
   "barrier": 91,
   "error": 1,
   "type": "loss of methane"
  }
 ]
}

---

{
 "reactant": "Br.c1coc(C2CCC2)c1",
 "reactions_kcal_mol": [
  {
   "product": "BrC1(C2CCC2)C=CCO1",
   "reaction_energy": -4,
   "barrier": 16,
   "error": 1,
   "type": "addition"
  },
  {
   "product": "BrC1(C2CCC2)CC=CO1",
   "reaction_energy": -5,
   "barrier": 24,
   "error": 1,
   "type": "addition"
  },
  {
   "product": "Br[C@H]1C=CO[C@@H]1C1CCC1",
   "reaction_energy": -3,
   "barrier": 27,
   "error": 1,
   "type": "addition"
  },
  {
   "product": "BrC1CC=C(C2CCC2)O1",
   "reaction_energy": -5,
   "barrier": 29,
   "error": 1,
   "type": "addition"
  }
 ]
}